Lowest calculated barriers found (gas phase, electronic energies; reactants and products apart; from a machine-learned potential)

Start: CC(Cl)CC(N)=S

| product | reaction energy (kJ/mol) | barrier (kJ/mol) | kind |
|---|---|---|---|
| CC(Cl)CC(=N)S | 52 ± 2 | 166 ± 2 | [1,3] hydrogen shift |
| C/C=C\C(N)=S.Cl | 88 ± 2 | 226 ± 2 | loss of hydrogen chloride |
| CC(Cl)/C=C(\N)S | 67 ± 2 | 233 ± 2 | [1,3] hydrogen shift |
| C=CCC(N)=S.Cl | 90 ± 2 | 249 ± 2 | loss of hydrogen chloride |
| C=C(N)S.C=CCl | 190 ± 2 | 276 ± 2 |  |
| NC(=S)CCCCl | 11 ± 2 | 287 ± 2 |  |
| CC(C)Cl.N=C=S | 68 ± 2 | 382 ± 2 |  |

---

Start: C/N=C/NC(C)NC

| product | reaction energy (kJ/mol) | barrier (kJ/mol) | kind |
|---|---|---|---|
| C/C=N\C.CNC=N | 76 ± 2 | 147 ± 2 |  |
| C/N=C/[N-]C(C)[NH2+]C | 151 ± 2 | 187 ± 2 | [1,3] hydrogen shift |
| CN/C=N\C(C)NC | 14 ± 2 | 199 ± 2 |  |
| CN/C=N/C(C)NC | -1 ± 2 | 218 ± 2 | [1,3] hydrogen shift |
| C=CN/C=N/C.CN | 89 ± 2 | 278 ± 2 | loss of methylamine |
| C.C/N=C/N=C/NC | 42 ± 2 | 379 ± 2 | loss of methane |

---

Start: O[C@H]1B2C[C@H]21

| product | reaction energy (kJ/mol) | barrier (kJ/mol) | kind |
|---|---|---|---|
| C=C/B=C/O | -77 ± 2 | 37 ± 2 |  |
| [OH+]=C1[BH-]2CC21 | -192 ± 2 | 137 ± 2 | [1,2] hydrogen shift |

---

Start: C=CC1=CNCN1CC

| product | reaction energy (kJ/mol) | barrier (kJ/mol) | kind |
|---|---|---|---|
| C=C[C-](C=N)[N+](=C)CC | 99 ± 3 | 136 ± 3 | ring opening |
| C=C[C-]1CNC=[N+]1CC | 92 ± 3 | 259 ± 3 | hydrogen shift |
| C/C=C1\C=NCN1CC | -56 ± 3 | 402 ± 3 | [1,5] hydrogen shift |

---

Start: Cc1c[nH]c(N)c1F

| product | reaction energy (kJ/mol) | barrier (kJ/mol) | kind |
|---|---|---|---|
| CC1=C(F)C(N)=NC1 | -1 ± 2 | 181 ± 2 | [1,5] hydrogen shift |
| CC1=C(F)C(N)N=C1 | 52 ± 2 | 207 ± 2 | [1,5] hydrogen shift |
| Cc1c[n-]c([NH3+])c1F | 157 ± 2 | 228 ± 2 | [1,3] hydrogen shift |
| CC1=C[NH2+]C([NH-])=C1F | 210 ± 2 | 327 ± 2 | [1,3] hydrogen shift |
| CC1=C(F)C(=N)NC1 | 10 ± 2 | 381 ± 2 | [1,5] hydrogen shift |

---

Start: C=C=CC(C=C)CC

| product | reaction energy (kJ/mol) | barrier (kJ/mol) | kind |
|---|---|---|---|
| C#C[C@H]1[C@@H](C)[C@@H]1CC | 12 ± 1 | 179 ± 1 |  |
| C=C.C=C/C=C/C=C | 28 ± 1 | 224 ± 1 | loss of ethylene |
| C=C.C=C=C/C=C/C | 86 ± 1 | 236 ± 1 | loss of ethylene |
| C=C1CC=C(CC)C1 | -135 ± 1 | 277 ± 1 |  |

---

Start: C=C1CC1NO.CC(=O)C(=O)F

| product | reaction energy (kJ/mol) | barrier (kJ/mol) | kind |
|---|---|---|---|
| C=C(O[C@]1(C)C[C@H]1NO)C(=O)F | -91 ± 4 | 142 ± 4 | addition |
| CC(O)(CC1=C(NO)C1)C(=O)F | -41 ± 4 | 154 ± 4 | addition |
| CC(=O)C(O)(F)CC1=C(NO)C1 | -15 ± 4 | 169 ± 4 | addition |

---

Start: CCO/C=N/C.CS/C(P)=C/F

| product | reaction energy (kJ/mol) | barrier (kJ/mol) | kind |
|---|---|---|---|
| CCO[C@H](NC)[C@H](F)C(=P)SC | -56 ± 4 | 95 ± 4 | addition |
| C=N[C@H](OCC)[C@@H](F)[C@H](P)SC | -52 ± 4 | 166 ± 4 | addition |
| C/N=C/OCC[C@H](F)[C@@H](P)SC | -94 ± 4 | 358 ± 4 | addition |